Loss of methane, calculated (gas phase, no zero-point energy; products apart; closed-shell steps only)

reaction energy, barrier in kJ/mol
CCC1=C(F)CC1(C)C → C.CCC1=C(F)C=C1C: +236 ± 3, 415 ± 9
C=CCC(C)NCOC → C.C=CCC(C)NC=O: -86 ± 3, 366 ± 9
CCC(O)(SBr)C12CP1(C)=N2 → C.CCC(O)(SBr)C12C=P1=N2: +195 ± 3, 344 ± 3
C[C@@]1(O)S[C@@]1(C)CP → C.CC1(CP)SC1=O: +50 ± 2, 390 ± 2
CCC(C)(O)OO → C.CCC(=O)OO: -10 ± 1, 355 ± 1
CC/C(F)=C\C(C)C → C.C/C=C\C(F)=C\C: +76 ± 2, 362 ± 2